Isomers, calculated energies in eV (gas phase, electronic energies; best shapes found; ±0.02 eV)

isomer,energy
C#CN1C=CC(C)CC1,0.00
C=C=N/C=C\C(C)C=C,0.19
C#C/N=C/CC(C)C=C,0.65
C=C=[N+]1[C-]=CC(C)CC1,2.32

---

isomer,energy
CC(F)(F)C1(C)C=CNO1,0.00
CC(F)(F)C1(C)C[C]NO1,0.85
CC(F)(F)C1(C)C=C[N-][OH+]1,1.80

---

isomer,energy
C/C=C(\O)C(=N)F,0.00
C/C=C(/O)C(=N)F,0.31
C=C/C(O)=C(/N)F,0.60
NC1(F)CC=C1O,0.83
C/C=C(\[O-])C(=[NH2+])F,1.08

---

isomer,energy
CC=C=NC(F)SCC,0.00
CC#CNC(F)SCC,0.40
C/C=[C-]/[NH+]=C(\F)SCC,1.80

---

isomer,energy
C=C1CNC(=O)C1=C,0.00
O=C1NCC2=C1CC2,0.93
O=C=NCC1=CCC1,0.95
OC1=NCC2=C1CC2,1.45
OC1=C2CCC2=CN1,1.48
N/C=C1/CCC1=C=O,1.71
[O-]C1=C2CCC2C=[NH+]1,2.23
OC1=C2CC=C2CN1,2.37

---

isomer,energy
C/C(N)=N/C(=N)N=O,0.00
Cc1nc(=N)n(O)[nH]1,0.03
CC(=N)NC(=N)N=O,0.12
C=C1NC(=N)N(O)N1,0.53
CC1N=C([NH-])[N+](O)=N1,0.89
CC(=N)/N=C1/NN1O,1.78